Calculated reaction energies (electronic energies, gas phase; reactants and products apart; closed-shell steps only; ±0.6 kcal/mol)

Start: CCN1CC(C)(CSC)C1

| product | reaction energy (kcal/mol) |
|---|---|
| C=C(C)CSC.C=NCC | 13 |
| C=C.CSCC1(C)CNC1 | 25 |
| C=C(CSC)CN(C)CC | -1 |


Start: C[C@@H](O)[C@@](C)(N)PS

| product | reaction energy (kcal/mol) |
|---|---|
| C[C@@H](O)[C@@](C)([NH3+])[P-]S | 27 |
| C[C@@H](N)[C@@H](C)O.P=S | 21 |
| C[C@@H](O)[C@@H](C)[NH2+]P[S-] | 5 |
| CC(N)PS.CC=O | 16 |


Start: C=C1C=CNC1.ClC1=NNCO1

| product | reaction energy (kcal/mol) |
|---|---|
| Cl.c1cc(CC2=NNCO2)c[nH]1 | -36 |
| C=C1CN=C[C@@H]1[C@]1(Cl)NNCO1 | -24 |
| C=C1CN=C[C@@H]1[C@@]1(Cl)NNCO1 | -23 |


Start: O=C1N2CC12Br

| product | reaction energy (kcal/mol) |
|---|---|
| O=C(Br)C1=NC1 | -10 |
| C=C(Br)N=C=O | -47 |
| C=NC(Br)=C=O | -18 |
| C#CBr.N=C=O | -8 |
| [CH]N1C(=O)C1Br | 47 |
| OC1=C(Br)C=N1 | 18 |
| OC1=NC/1=C/Br | 5 |